Loss of hydrogen bromide, calculated barrier and reaction energy (electronic energies, gas phase; products apart; closed-shell steps only)

barrier, reaction energy in kJ/mol
Br[C@H]1C[C@]2(CBCCC2)N1>>Br.N=CCC1=CCCBC1  171 ± 3  47 ± 3
C=C1O[C@](Cl)(Br)[C@@H](C)C[C@H]1C>>Br.C=C1OC(Cl)=C(C)CC1C  148 ± 3  55 ± 3
O[C@]1(Cl)CC[C@@H](Br)O1>>Br.OC1(Cl)CC=CO1  179 ± 2  89 ± 2
CC(C#CC=O)NBr>>Br.CC(=N)C#CC=O  220 ± 3  -40 ± 3
C[C@H]1C[C@@H](Cl)[C@@H](N)[C@@]1(C)Br>>Br.C=C1[C@@H](C)C[C@@H](Cl)[C@H]1N  188 ± 3  68 ± 3
CC(C#CC=O)NBr>>Br.C/C=N/C#CC=O  246 ± 9  -14 ± 3